Computed activation energies (gas phase, no zero-point energy; closed-shell steps only; from a machine-learned potential)

Start: CCCC1(C)NS1
1. CCC/C(C)=[NH+]/[S-]; barrier 39 ± 2 kcal/mol  (ring opening)
2. CC/C=C(\C)NS; barrier 50 ± 1 kcal/mol
3. C=C(CCC)NS; barrier 51 ± 1 kcal/mol
4. CCCC(=N)SC; barrier 59 ± 2 kcal/mol
5. CCCNC(C)=S; barrier 60 ± 2 kcal/mol
6. CCCSC(C)=N; barrier 63 ± 2 kcal/mol
7. C.CCCC1=NS1; barrier 103 ± 1 kcal/mol  (loss of methane)

Start: CN(C)CC(=O)CO
1. CN(C)CC1(O)CO1; barrier 57 ± 1 kcal/mol
2. CN1COC(CO)C1; barrier 66 ± 1 kcal/mol
3. C=C(O)CO.C=NC; barrier 67 ± 1 kcal/mol
4. CN(C)/C=C(/O)CO; barrier 70 ± 1 kcal/mol  ([1,3] hydrogen shift)
5. C=C([O-])C=[N+](C)C.O; barrier 72 ± 1 kcal/mol  (loss of water)
6. CN(C)C/C(O)=C\O; barrier 74 ± 1 kcal/mol  ([1,3] hydrogen shift)
7. CN1CC(O)(CO)C1; barrier 90 ± 1 kcal/mol
8. CN(C)CC(=O)C=O.[H][H]; barrier 101 ± 1 kcal/mol  (loss of hydrogen)
9. C=O.CN(C)CC=O; barrier 109 ± 1 kcal/mol  (loss of formaldehyde)